Easiest computed reactions found for ClCc1ccccc1, by partner (gas phase, electronic energies; relative to separate molecules; ±4 kJ/mol)

| partner | products | barrier (kJ/mol) | reaction energy (kJ/mol) |
|---|---|---|---|
| dimethylborane | CB(C)C1C=CCC=C1CCl | 170 | -7 |
| vinyl alcohol | O[C@H]1C[C@H]2C=C[C@@H]1C(CCl)=C2 | 161 | 4 |
| 1,3-butadiene | ClCC1=CC=C[C@H]2CC=CC[C@@H]12 | 155 | -42 |
| ozone | ClC[C@]12C=CC=C[C@H]1OOO2 | 47 | -102 |
| furan | ClC[C@@]12C=C[C@@H](C=C1)[C@H]1OC=C[C@H]12 | 171 | 59 |
| methyl vinyl ether | CO[C@H]1C[C@H]2C=C[C@@H]1C=C2CCl | 158 | 10 |
| nitrone | CN1C[C@H]2C=CC(CCl)=C[C@H]2O1 | 111 | 9 |
| methylborane | CBC1CC=CC=C1CCl | 64 | -3 |
| isoprene | CC1=CC[C@]2(CCl)C=CC=C[C@@H]2C1 | 154 | -42 |
| cyclopentadiene | ClC[C@]12C=CC=C[C@H]1[C@@H]1C=C[C@H]2C1 | 132 | 15 |